Lowest calculated barriers found (electronic energies, gas phase; products apart; closed-shell steps only)

Reactions of CCOCCC(N)C=N
  CCOCC[C@H]1N[C@H]1N   activation energy 2.77 ± 0.03 eV, energy change 0.64 ± 0.03 eV
  CCOC/C=C/C=N.N   activation energy 3.30 ± 0.03 eV, energy change 0.61 ± 0.03 eV  (loss of ammonia)
  C=N.CCOCCC=N   activation energy 3.73 ± 0.09 eV, energy change 1.03 ± 0.03 eV